Isomers by computed energy, kJ/mol (electronic energies, gas phase; best shapes found; from a machine-learned potential)

| isomer | energy |
|---|---|
| N=C/N=C1/[C@@H](Cl)CC[C@H]1O | 0 |
| NC/N=C1\C(=O)CCC1Cl | 3 ± 3 |
| ClC1CCC2=C1NCNO2 | 133 ± 3 |
| Cl[C@H]1CC[C@H]2ONCN=C12 | 145 ± 3 |
| C=NO[C@@H]1CC[C@H](Cl)C1=N | 159 ± 3 |
| ONC/N=C1\C=CCC1Cl | 179 ± 3 |

---

| isomer | energy |
|---|---|
| C[C@H]1C=N[C@@H](C)C1=O | 0 |
| C[C@H]1C=N[C@H](C)C1=O | 1 ± 2 |
| Cc1cn(C)cc1O | 14 ± 2 |
| CC1=C(O)C(C)N=C1 | 18 ± 2 |
| CC1=CN=C(C)C1O | 46 ± 2 |
| CC1=CN=CC1(C)O | 53 ± 2 |

---

| isomer | energy |
|---|---|
| CC[C@H]1N[C@H](C)C[C@H]1C | 0 |
| CC/C=C(/C)CC(C)N | 43 ± 3 |
| CCC[C@]1(C)C[C@H](C)N1 | 64 ± 3 |

---

| isomer | energy |
|---|---|
| CC(=O)CCC(C)=O | 0 |
| CC1=CCC(C)(O)O1 | 31 ± 1 |
| CC(=O)C/C=C(/C)O | 37 ± 1 |
| CC(=O)C/C=C(\C)O | 58 ± 1 |
| CC(=O)[C@H]1C[C@]1(C)O | 87 ± 1 |

---

| isomer | energy |
|---|---|
| C[C@]1(F)C[Si@@](C)([SiH3])[SiH2]O1 | 0 |
| C/C(F)=C\[Si](C)([SiH3])[SiH2]O | 60 ± 3 |
| C[C@H](F)[C@H]1O[SiH2][Si@@]1(C)[SiH3] | 115 ± 3 |
| C[C@H](F)[C@H]1O[SiH2][Si@]1(C)[SiH3] | 115 ± 3 |

---

| isomer | energy |
|---|---|
| CCC1=COCCC1(C)C | 0 |
| CCC1(C=O)CCC1(C)C | 26 ± 2 |
| C=C(CC)C(C)(C)CC=O | 32 ± 2 |